[3,3] sigmatropic shift: 5 computed examples (electronic energies, gas phase)

(reaction energy, barrier; kcal/mol)
C=CC(NC(C)=O)OC(=O)COC(F)(F)F>>CC(=O)N/C=C/COC(=O)COC(F)(F)F  -1.5 ± 1.1  33.8 ± 1.1
C=CC(OC(=O)CC(F)F)SC>>CS/C=C/COC(=O)CC(F)F  -1.1 ± 0.8  36.1 ± 0.8
C=CC(OC(C)=O)Oc1ccccc1>>CC(=O)O/C=C/CC1C=CC=CC1=O  12.4 ± 0.6  37.5 ± 0.6
C=C[C@H](OC(C)=O)[C@@H]1CO1>>CC(=O)OC/C=C/C1CO1  -1.2 ± 0.4  44.0 ± 0.4
C=CC(CC#N)OC(=O)CC(F)F>>C=C=NC/C=C\OC(=O)CC(F)F  31.6 ± 0.9  52.8 ± 0.9